Calculated reactions and barriers (gas phase, electronic energies; products apart; ±4 kJ/mol)

O=C(Cc1ccncc1)[CH:1]([OH:2])[Cl:3] → O=C(Cc1ccncc1)[CH:1]=[O:2].[ClH:3] (loss of hydrogen chloride): broken C1–Cl3, O2–H4; formed Cl3–H4; Ea = 192 kJ/mol; energy change +64 kJ/mol

O=C(C[c:2]1ccnc[cH:3]1)C(Cl)[OH:1] → O=C1C[C@H:2]2C=CN=C[C@@H:3]2[O:1][C@@H]1Cl (rearrangement): broken O1–H4; formed O1–C3, C2–H4; Ea = 387 kJ/mol; energy change +133 kJ/mol

O=[C:3](Cc1ccncc1)[CH:1](Cl)[OH:2] → Cl[CH:1]=[O:2].O=[CH:3]Cc1ccncc1 (fragmentation): broken C1–C3, O2–H4; formed C3–H4; Ea = 408 kJ/mol; energy change +74 kJ/mol